Calculated relative energies of isomers, kcal/mol (gas phase, electronic energies; best shapes found; ±0.3 kcal/mol)

| isomer | energy |
|---|---|
| C=C(C)OCCO | 0.0 |
| C/C=C/OCCO | 4.1 |
| C=CCOCCO | 9.8 |
| OCCOC1CC1 | 15.2 |
| CC[CH-]/[O+]=C/CO | 56.3 |

| isomer | energy |
|---|---|
| C=CC(=S)C(N)CC | 0.0 |
| C=C[C@]1(S)[C@@H](C)[C@H]1N | 13.5 |
| C[C@H]1[C@@H](N)[C@@]12S[C@H]2C | 14.3 |
| C=C=C(S)C(N)CC | 16.2 |